Computed reactions and their energies (gas phase, no zero-point energy; products apart; machine-learned potential, ±0.6 kcal/mol)

Reactions of C[C@@H]1CN[C@]1(N)N[SiH3]
* CC(CN[SiH3])C(=N)N, energy change -14 kcal/mol
* CC(CN)C(=N)N[SiH3], energy change -14 kcal/mol
* CC(CN)/C(N)=N/[SiH3], energy change -15 kcal/mol
* CCCNC(=N)N[SiH3], energy change -19 kcal/mol
* C=CC.N=C(N)N[SiH3], energy change -1 kcal/mol